Calculated start, saddle point and product (gas phase, no zero-point energy; ±0.5 kcal/mol)

CC1(O)CCCN1 → CC1=NCCC1.O (loss of water)

Start (Å)
C -2.07 0.20 -0.16
C -0.56 0.33 -0.06
O -0.22 1.71 0.21
C 0.11 -0.58 0.96
C 1.54 -0.78 0.41
C 1.52 -0.12 -0.98
N 0.09 -0.05 -1.29
H -2.53 0.48 0.79
H -2.45 0.85 -0.94
H -2.34 -0.83 -0.38
H -0.62 1.97 1.04
H -0.42 -1.53 1.00
H 0.10 -0.14 1.95
H 2.29 -0.32 1.05
H 1.78 -1.84 0.33
H 2.03 -0.72 -1.74
H 1.98 0.86 -0.94
H -0.12 0.62 -2.02

Saddle point (Å), 46 kcal/mol above the start
C -2.08 -0.07 -0.13
C -0.61 -0.17 -0.10
O -0.44 2.14 -0.32
C 0.18 -0.73 1.04
C 1.55 -0.99 0.42
C 1.57 -0.06 -0.79
N 0.15 0.04 -1.14
H -2.43 0.35 0.81
H -2.41 0.56 -0.95
H -2.50 -1.08 -0.23
H -0.64 3.05 -0.06
H -0.29 -1.60 1.50
H 0.22 0.07 1.79
H 2.38 -0.80 1.10
H 1.62 -2.03 0.09
H 2.14 -0.43 -1.63
H 1.89 0.95 -0.53
H -0.16 0.90 -1.63

Product (Å), -2 kcal/mol from the start
C -1.96 0.05 0.25
C -0.49 -0.14 0.25
O -1.17 1.96 -2.56
C 0.22 -1.01 1.25
C 1.62 -1.13 0.64
C 1.68 0.08 -0.30
N 0.29 0.45 -0.58
H -2.29 0.44 1.22
H -2.27 0.73 -0.54
H -2.46 -0.91 0.11
H -0.89 2.88 -2.56
H -0.28 -1.97 1.40
H 0.23 -0.50 2.22
H 2.41 -1.14 1.38
H 1.69 -2.05 0.06
H 2.20 -0.12 -1.23
H 2.17 0.94 0.17
H -0.56 1.52 -1.94

Bond lengths, start to saddle to product (Å; atoms in order): C2-O3 1.44, 2.33, 3.57; N7-H18 1.01, 1.04, 1.92; O3-H18 2.48, 1.83, 0.97


C=COC/C=C\C(C)C → C=CC(CC=O)C(C)C ([3,3] sigmatropic shift)

Start (Å)
C 1.29 0.33 0.29
C 1.34 -0.16 -0.96
C 0.48 -1.24 -1.52
O -0.37 -0.75 -2.56
C -1.37 0.05 -2.12
C -2.14 0.76 -2.95
C 0.38 -0.08 1.41
C -0.46 1.12 1.85
C 1.20 -0.61 2.58
H 1.97 1.14 0.53
H 2.04 0.28 -1.66
H 1.09 -2.00 -2.00
H -0.12 -1.73 -0.76
H -1.52 0.06 -1.05
H -2.94 1.35 -2.55
H -1.97 0.74 -4.01
H -0.29 -0.86 1.07
H 0.19 1.93 2.21
H -1.06 1.51 1.03
H -1.13 0.84 2.67
H 1.89 0.15 2.94
H 0.55 -0.90 3.41
H 1.79 -1.49 2.29

Saddle point (Å), 30 kcal/mol above the start
C 0.74 0.49 -0.21
C 1.39 -0.41 -1.04
C 0.89 -1.69 -1.24
O -0.66 -1.32 -2.31
C -1.33 -0.38 -1.75
C -0.93 0.94 -1.76
C -0.02 0.09 1.04
C -0.93 1.19 1.54
C 1.01 -0.27 2.12
H 1.09 1.51 -0.20
H 2.07 -0.01 -1.78
H 1.37 -2.34 -1.97
H 0.34 -2.20 -0.47
H -2.16 -0.66 -1.09
H -1.55 1.70 -1.32
H -0.19 1.26 -2.48
H -0.62 -0.80 0.83
H -0.37 2.11 1.69
H -1.74 1.40 0.85
H -1.37 0.91 2.50
H 1.65 0.58 2.34
H 0.50 -0.56 3.04
H 1.65 -1.10 1.79

Product (Å), -15 kcal/mol from the start
C 0.52 0.45 -0.40
C 1.40 -0.62 -0.99
C 1.43 -1.92 -0.68
O -1.57 -0.51 -3.07
C -1.42 -0.15 -1.93
C -0.45 0.92 -1.51
C -0.17 0.05 0.92
C -1.22 1.06 1.35
C 0.88 -0.08 2.03
H 1.15 1.31 -0.17
H 2.04 -0.28 -1.80
H 2.07 -2.59 -1.22
H 0.82 -2.34 0.11
H -2.03 -0.60 -1.13
H -1.02 1.78 -1.16
H 0.11 1.23 -2.39
H -0.66 -0.92 0.79
H -0.80 2.07 1.38
H -2.09 1.08 0.69
H -1.58 0.83 2.35
H 1.31 0.90 2.25
H 0.42 -0.46 2.95
H 1.69 -0.75 1.75

Changing bonds at start, saddle and product (Å; atoms numbered as listed): C3-O4 1.43, 1.92, 4.08; C1-C6 4.73, 2.32, 1.54


C=C/C=C/C(C)OC=C → C=CC(/C=C/C)CC=O ([3,3] sigmatropic shift)

Start (Å)
C -1.60 0.10 0.08
C -0.31 0.04 0.45
C 0.74 0.97 -0.08
O 1.80 0.23 -0.70
C 1.45 -0.41 -1.85
C 2.27 -1.23 -2.49
C -2.65 -0.76 0.62
C -2.69 -1.22 1.87
C 1.40 1.76 1.03
H -1.89 0.82 -0.67
H 0.03 -0.71 1.15
H 0.30 1.64 -0.82
H 0.45 -0.18 -2.23
H 3.25 -1.46 -2.09
H 1.96 -1.69 -3.41
H -3.46 -1.02 -0.06
H -1.93 -0.95 2.59
H -3.48 -1.87 2.21
H 2.18 2.40 0.62
H 1.84 1.09 1.76
H 0.66 2.39 1.53

Saddle point (Å), 29 kcal/mol above the start
C -1.05 -0.25 -0.21
C -0.17 0.34 0.68
C 0.48 1.52 0.34
O 1.75 0.81 -1.01
C 1.08 0.18 -1.90
C 0.57 -1.08 -1.70
C -1.74 -1.52 0.02
C -1.80 -2.17 1.19
C 1.47 2.17 1.25
H -1.46 0.37 -1.00
H 0.23 -0.25 1.49
H 0.02 2.16 -0.39
H 0.74 0.74 -2.78
H 0.94 -1.70 -0.90
H 0.01 -1.56 -2.49
H -2.25 -1.95 -0.84
H -1.34 -1.77 2.08
H -2.33 -3.10 1.28
H 2.22 2.70 0.66
H 1.98 1.42 1.86
H 0.97 2.88 1.90

Product (Å), -14 kcal/mol from the start
C -0.48 -0.47 -0.67
C 0.18 0.23 0.48
C 0.08 1.54 0.72
O 2.70 -0.15 -2.21
C 1.50 -0.07 -2.17
C 0.59 -1.11 -1.58
C -1.47 -1.52 -0.24
C -1.88 -1.73 1.01
C 0.76 2.25 1.85
H -1.02 0.28 -1.26
H 0.80 -0.38 1.13
H -0.54 2.14 0.06
H 0.98 0.82 -2.59
H 1.18 -1.84 -1.04
H 0.09 -1.62 -2.41
H -1.86 -2.14 -1.04
H -1.52 -1.13 1.83
H -2.60 -2.50 1.23
H 1.46 3.00 1.47
H 1.32 1.55 2.47
H 0.04 2.77 2.47

Bond lengths, start to saddle to product (Å; atoms in order): C3-O4 1.43, 1.99, 4.28; C1-C6 4.83, 2.35, 1.54